Calculated reactions and barriers (gas phase, no zero-point energy; products apart; closed-shell steps only)

CNC(C)(C)[CH2:1][O:2][NH:3]C=[O:4]>>C(=[NH:3])[OH:4].CNC(C)(C)[CH:1]=[O:2]
broken C1-H5, O2-N3; formed O4-H5
barrier 48.3 ± 0.7 kcal/mol; ΔE -22.4 ± 0.7 kcal/mol

CC(C)(CO[NH:2][CH:3]=O)[NH:1]C>>CC(C)(CO[NH2:2])[N:1](C)[CH:3]=O
broken N1-H4, N2-C3; formed N1-C3, N2-H4
barrier 54.1 ± 0.7 kcal/mol; ΔE -4.4 ± 0.7 kcal/mol

CNC(C)(C)C[O:1][NH:2][CH:3]=O>>CNC(C)(C)C[OH:1].O=[C:3]=[NH:2]
broken O1-N2, C3-H4; formed O1-H4
barrier 80.0 ± 2.1 kcal/mol; ΔE -36.4 ± 0.7 kcal/mol